Easiest reactions found, calculated (electronic energies, gas phase; relative to separate molecules; products apart, ions in contact; closed-shell steps only; from a machine-learned potential)

# CC1=CNCC1(C)C
→ CC1C=[NH+][CH-]C1(C)C: ΔE +33 ± 1 kcal/mol   barrier 60 ± 1 kcal/mol  (hydrogen shift)
→ CC1[C]NCC1(C)C: ΔE +29 ± 1 kcal/mol   barrier 61 ± 1 kcal/mol  ([1,2] hydrogen shift)
→ C.CC1=C(C)CN=C1: ΔE +8 ± 1 kcal/mol   barrier 76 ± 1 kcal/mol  (loss of methane)
→ C=N/C=C(/C)C(C)C: ΔE +14 ± 1 kcal/mol   barrier 109 ± 1 kcal/mol


# C=C(F)C#N.C=C/C=C\F
→ N#C[C@]1(F)CCC=C[C@@H]1F: ΔE -45 ± 1 kcal/mol   barrier 25 ± 1 kcal/mol  ([4+2] cycloaddition)
→ N#C[C@]1(F)CC=C[C@@H](F)C1: ΔE -47 ± 1 kcal/mol   barrier 25 ± 1 kcal/mol  ([4+2] cycloaddition)
→ C=C(F)C(F)/C=C\CC#N: ΔE -24 ± 1 kcal/mol   barrier 61 ± 2 kcal/mol


# C[C@]12C(CS)=C[C@H]1[C@@H]2Br
→ CC1=C(CS)C=CC1Br: ΔE -46 ± 1 kcal/mol   barrier 29 ± 2 kcal/mol  (ring opening)
→ C[C@@]12[C@@H](Br)[C@@H]1C[C@]21CS1: ΔE -13 ± 1 kcal/mol   barrier 47 ± 1 kcal/mol


# C[BH2-][O+](C)C
→ C.CBOC: ΔE -41 ± 1 kcal/mol   barrier 63 ± 1 kcal/mol  (loss of methane)
→ BOC.CC: ΔE -27 ± 1 kcal/mol   barrier 80 ± 1 kcal/mol  (loss of ethane)


# CN=C=CNNC1CN1
→ C/N=C/[CH-]/[NH+]=N\C1CN1: ΔE -11 ± 1 kcal/mol   barrier 37 ± 1 kcal/mol  ([1,4] hydrogen shift)
→ C/N=C(\C=N)NCC=N: ΔE -62 ± 1 kcal/mol   barrier 44 ± 2 kcal/mol
→ C/N=C\C=N.N=C1CN1: ΔE -11 ± 1 kcal/mol   barrier 46 ± 1 kcal/mol
→ [CH2-]/[NH+]=C\NNC=C=NC: ΔE +22 ± 1 kcal/mol   barrier 52 ± 1 kcal/mol  (ring opening)
→ C/N=C(/C=N)NCC=N: ΔE -61 ± 1 kcal/mol   barrier 53 ± 1 kcal/mol
→ CN=C=CN/N=C\CN: ΔE -20 ± 1 kcal/mol   barrier 81 ± 1 kcal/mol


# NB([SiH3])NC(=O)CBr
→ NB([SiH3])/N=C(/O)CBr: ΔE +19 ± 1 kcal/mol   barrier 51 ± 1 kcal/mol  ([1,3] hydrogen shift)
→ NB1NC(CBr)O[SiH2]1: ΔE -16 ± 1 kcal/mol   barrier 63 ± 1 kcal/mol
→ NB([SiH3])N/C(O)=C\Br: ΔE +24 ± 1 kcal/mol   barrier 65 ± 1 kcal/mol  ([1,3] hydrogen shift)
→ NB([SiH3])[NH2+]/C([O-])=C\Br: ΔE +49 ± 1 kcal/mol   barrier 82 ± 1 kcal/mol  ([1,3] hydrogen shift)
→ CBr.NB([SiH3])N=C=O: ΔE +14 ± 1 kcal/mol   barrier 88 ± 1 kcal/mol  (loss of bromomethane)
→ NB1N[SiH2]1.O=CCBr: ΔE +44 ± 1 kcal/mol   barrier 90 ± 1 kcal/mol


# CN[C@H]1[C@@H](S)C[C@]1(C)CS
→ CNC(C=S)C(C)(C)CS: ΔE -3 ± 1 kcal/mol   barrier 66 ± 1 kcal/mol
→ CN[C@H]1C=C[C@]1(C)CS.S: ΔE +28 ± 1 kcal/mol   barrier 77 ± 1 kcal/mol  (loss of hydrogen sulfide)
→ CNCC(C)(CS)CC=S: ΔE +1 ± 1 kcal/mol   barrier 80 ± 1 kcal/mol
→ C=S.CN[C@H]1[C@@H](S)C[C@H]1C: ΔE +30 ± 1 kcal/mol   barrier 80 ± 1 kcal/mol
→ CN/C(=C\S)C(C)(C)CS: ΔE -3 ± 1 kcal/mol   barrier 84 ± 2 kcal/mol


# C[C@H](N)[C@@](C)(O)/C(F)=C/N
→ CC(=O)C(C)N.N/C=C\F: ΔE +16 ± 1 kcal/mol   barrier 71 ± 1 kcal/mol
→ C/C(N)=C(C)\C(F)=C\N.O: ΔE +11 ± 1 kcal/mol   barrier 74 ± 1 kcal/mol  (loss of water)
→ C.CC(N)C(=O)/C(F)=C/N: ΔE +9 ± 1 kcal/mol   barrier 91 ± 1 kcal/mol  (loss of methane)
→ C.CC(O)(C=N)/C(F)=C/N: ΔE +17 ± 1 kcal/mol   barrier 93 ± 2 kcal/mol  (loss of methane)


# C=C(C)/C(=C/NO)C([SiH3])OC
→ C=C(C)C(/C=N/O)=C\[SiH3].CO: ΔE 0 ± 1 kcal/mol   barrier 35 ± 1 kcal/mol  (loss of methanol)
→ C=C(C)/C(C=N)=C\OC.O[SiH3]: ΔE -49 ± 1 kcal/mol   barrier 35 ± 1 kcal/mol
→ C=C(C)[C@H](/C=[NH+]\[O-])[C@@H]([SiH3])OC: ΔE +5 ± 1 kcal/mol   barrier 40 ± 1 kcal/mol  ([1,4] hydrogen shift)
→ C=C(C)/C(C=N)=C(/[SiH3])OC.O: ΔE -26 ± 1 kcal/mol   barrier 41 ± 1 kcal/mol  (loss of water)


# [O-][N+]([O-])=CC(O)CCl
→ [Cl-].[O-][N+]1=CC(O)CO1: ΔE -18 ± 1 kcal/mol   barrier 14 ± 1 kcal/mol  (loss of chloride)
→ C=C(O)[CH-][N+](=O)O.[Cl-]: ΔE -19 ± 1 kcal/mol   barrier 68 ± 1 kcal/mol  (loss of chloride)
→ C=C(O)CCl.O=N[O-]: ΔE -2 ± 1 kcal/mol   barrier 73 ± 1 kcal/mol


# C#C/N=C1/N=NOOC(=C)S1
→ C#C/N=C1/OOC(=C)S1.N#N: ΔE -80 ± 1 kcal/mol   barrier 14 ± 1 kcal/mol  (loss of nitrogen)
→ C#CN=C=N[N+](=C)[O-].O=C=S: ΔE -60 ± 1 kcal/mol   barrier 37 ± 1 kcal/mol


# C=C=C(Cl)ON1N=CO1
→ C=C=C(Cl)O/N=N/C=O: ΔE -49 ± 1 kcal/mol   barrier 2 ± 1 kcal/mol  (ring opening)